Calculated reactions and barriers (gas phase, electronic energies; products apart; closed-shell steps only; machine-learned potential)

C[C@@H](O)[C@@H](N)[C@@H:2]([CH3:1])[NH2:3] → C[C@@H](O)[C@@H](N)[CH:2]=[CH2:1].[NH3:3] (loss of ammonia): broken C1–H4, C2–N3; formed N3–H4; barrier 73.0 ± 0.6 kcal/mol, reaction energy 18.5 ± 0.6 kcal/mol

C[C@@H](N)[C@H](N)[C@@H:1]([CH3:2])[OH:3] → C[C@@H](N)[C@H](N)[CH:1]=[CH2:2].[OH2:3] (loss of water): broken C1–O3, C2–H4; formed O3–H4; barrier 75.5 ± 0.6 kcal/mol, reaction energy 18.5 ± 0.6 kcal/mol

C[C@@H](N)[C@H](N)[C@@H:1]([CH3:2])[OH:3] → C[C@@H](N)[C@H](N)[CH:1]=[O:3].[CH4:2] (loss of methane): broken C1–C2, O3–H4; formed C2–H4; barrier 93.3 ± 0.6 kcal/mol, reaction energy 13.2 ± 0.6 kcal/mol

C[C@@H](O)[C@H:2]([C@@H:1](C)N)[NH2:3] → CC(O)[CH:2]=[NH:3].C[CH2:1]N (fragmentation): broken C1–C2, N3–H4; formed C1–H4; barrier 104.2 ± 0.6 kcal/mol, reaction energy 22.6 ± 0.6 kcal/mol

C[C@@H](O)[C@@H:3](N)[C@@H:1](C)[NH2:2] → CC(O)[CH2:3]N.C[CH:1]=[NH:2] (fragmentation): broken C1–C3, N2–H4; formed C3–H4; barrier 106.6 ± 0.6 kcal/mol, reaction energy 20.9 ± 0.6 kcal/mol


C=[C:3]([CH:2](Br)C=[CH2:1])[SH:4] → Br/[CH:2]=C\[CH3:1].C=[C:3]=[S:4] (fragmentation): broken C2–C3, S4–H5; formed C1–H5; barrier 45.5 ± 0.5 kcal/mol, reaction energy 23.6 ± 0.5 kcal/mol

SC([CH:3]([CH:2]=[CH2:1])[Br:4])=[CH2:5] → SC1=[CH:3][CH:2]([Br:4])[CH2:1][CH2:5]1 (rearrangement): broken C3–Br4; formed C1–C5, C2–Br4; barrier 49.1 ± 0.5 kcal/mol, reaction energy -22.0 ± 0.5 kcal/mol

C=C(C(Br)[CH:2]=[CH2:1])[SH:3] → C=C1C(Br)[CH2:2][CH2:1][S:3]1 (rearrangement): broken S3–H4; formed C1–S3, C2–H4; barrier 51.1 ± 2.1 kcal/mol, reaction energy -21.7 ± 0.5 kcal/mol

C=C(S)[CH:3]([CH:2]=[CH2:1])[Br:4] → C=C(S)[C@@H:3]1[CH2:1][C@H:2]1[Br:4] (rearrangement): broken C3–Br4; formed C1–C3, C2–Br4; barrier 52.2 ± 2.1 kcal/mol, reaction energy 6.3 ± 0.5 kcal/mol

C=CC(Br)C(=[CH2:1])[SH:2] → C=CC(Br)C([CH3:1])=[S:2] ([1,3] hydrogen shift): broken S2–H3; formed C1–H3; barrier 57.1 ± 0.5 kcal/mol, reaction energy -3.9 ± 0.5 kcal/mol


FC/[CH:1]=C\[CH:2]1[CH2:3][CH2:4]1 → FC[CH2:1]/C=[CH:2]\[CH:4]=[CH2:3] (rearrangement): broken C2–C3, C4–H5; formed C1–H5; barrier 58.8 ± 2.1 kcal/mol, reaction energy -11.0 ± 0.5 kcal/mol

FC/C=C\[CH:1]1[CH2:2][CH2:3]1 → FC/C=C\[CH2:1][CH:2]=[CH2:3] (rearrangement): broken C1–C3, C2–H4; formed C1–H4; barrier 60.5 ± 2.1 kcal/mol, reaction energy -5.3 ± 0.5 kcal/mol